Isomers, calculated energies in kJ/mol (gas phase, electronic energies; best shapes found; from a machine-learned potential)

C/C(N)=C(\O)C=S  0
CC1NSCC1=O  10 ± 2
CC(N)C(=O)C=S  39 ± 2
CC(N)C(O)=C=S  91 ± 2

CC1=CCP(C)C(C)C1  0
C/C=C1\CCC(PC)C1  43 ± 3
C=C1C[C@@H](PC)C[C@H]1C  45 ± 3
C=C1C[C@@H](PC)C[C@@H]1C  46 ± 3
C=CC(=C)CC(C)PC  105 ± 3

CCC(Br)=C=CF  0
CCC1=CC1(F)Br  31 ± 2
CCC1=C(Br)C1F  37 ± 2

C=N/N=C/C=C(\C)N  0
[NH2+]=C1C=CN[N-]CC1  35 ± 3
C=NN/C=C\C(=C)N  37 ± 2

C=C(F)C(=S)C(=O)N=O  0
C=C(F)[C-]1[S+]2OC12N=O  81 ± 9
C=C(F)C(=S)C1=NOO1  178 ± 9
O=[O+]C1=NCC(F)=C1[S-]  179 ± 9

C#CC1CCCS1  0
C=CSC(=C)C=C  14 ± 2
C1#CCSCCC1  62 ± 2
C=C=CCCC=S  65 ± 2